Calculated reactions (electronic energies, gas phase; relative to separate molecules; closed-shell steps only; machine-learned potential)

C[C@H]1CN[C@@]1(F)S

| product | barrier (kJ/mol) |
|---|---|
| C[C@H]1C[NH2+][C@@]1(F)[S-] | 126 ± 2 |
| CCCNC(F)=S | 292 ± 2 |

C/N=C/C(C)C(C)C

| product | barrier (kJ/mol) |
|---|---|
| C/C=C\NC.C=CC | 243 ± 2 |
| C=CC(C)C.C=NC | 353 ± 9 |

CC1=CSNO1.N[C@]12CS[C@H]1C2

| product | barrier (kJ/mol) |
|---|---|
| C[C@]1([C@H]2S[C@H]3C[C@@]23N)CSNO1 | 336 ± 4 |

C#CCCSCCO

| product | barrier (kJ/mol) |
|---|---|
| C#CCCSC=C.O | 287 ± 2 |
| C=C=CCSCCO | 317 ± 9 |
| C#CCCSC(C)O | 386 ± 2 |